Computed barriers and reaction energies (gas phase, electronic energies; closed-shell steps only; machine-learned potential, ±3 kJ/mol)

C[Si](C)(C)c1cccc([SH:2])[cH:1]1 → C[Si](C)(C)C1=CC=CC(=[S:2])[CH2:1]1 ([1,3] hydrogen shift): broken S2–H3; formed C1–H3; energy change +100 kJ/mol, activation energy 269 kJ/mol

C[Si](C)(C)c1cc[cH:1]c([SH:2])c1 → C[Si](C)(C)C1=CC(=[S:2])[CH2:1]C=C1 (rearrangement): broken S2–H3; formed C1–H3; energy change +98 kJ/mol, activation energy 272 kJ/mol